Isomers by computed energy, kcal/mol (gas phase, no zero-point energy; best shapes found; from a machine-learned potential, ±0.6 kcal/mol)

CC(=P)[C@@H]1CCN[C@@H]1N < C[C@@]1(P)NCC[C@@H]1C=N < C[C@]1(P)[C@@H]2CCN1[C@@H]2N
0.0, 0.2, 25.0

CS(N)(=O)=O < CS(=N)(=O)O < C=S(N)(=O)O
0.0, 24.7, 47.9

C=C1SC(C)NCC1=O < C=C1SC(C)NC=C1O < C/C=N/CC(=O)C(C)=S < C=C(S)C(=O)C/N=C/C < C=CNCC(=O)C(C)=S < C=C1S[C@H](C)N2C[C@@]12O < C=NC(C)SC(=C)C=O
0.0, 4.6, 10.9, 12.4, 12.9, 16.3, 21.5

CC/N=C/OC(C)CO < CCNCOC(C)C=O < C/C=N/COC(C)CO < C/C=N\COC(C)CO < CCN1COC(C)CO1 < C/C=C\ON(CC)CO < C=CCON(CC)CO
0.0, 8.8, 10.3, 14.1, 34.3, 44.2, 49.3